Calculated reactions, lowest barriers found (gas phase, electronic energies; products apart; from a machine-learned potential, ±1.8 kJ/mol)

From O=C1OC2CN12

| product | reaction energy (kJ/mol) | barrier (kJ/mol) |
|---|---|---|
| O=C=NCC=O | -148 | 82 |
| C1=NC1.O=C=O | -50 | 159 |